Lowest calculated barriers found (gas phase, no zero-point energy; products apart; closed-shell steps only)

CC[C@@H]1[C@H](S)C=C(N)N1C
  CC[C@@H]1[C@H]([S-])CC(N)=[N+]1C   activation energy 1.42 ± 0.03 eV   ΔE 0.40 ± 0.03 eV
  CCC1C(S)C=C([NH-])[NH+]1C   activation energy 2.75 ± 0.03 eV   ΔE 1.31 ± 0.03 eV
  CCCN(C)/C(N)=C\C=S   activation energy 3.55 ± 0.03 eV   ΔE 0.44 ± 0.03 eV

---

CP1SNC(C)(F)/C1=C\Cl
  CC1=NSP(C)/C1=C/Cl.F   activation energy 1.57 ± 0.03 eV   ΔE 0.06 ± 0.03 eV
  C=C1NSP(C)/C1=C/Cl.F   activation energy 1.96 ± 0.03 eV   ΔE 0.73 ± 0.03 eV
  CC1=C(C(F)Cl)P(C)SN1   activation energy 1.98 ± 0.03 eV   ΔE -0.07 ± 0.03 eV
  C=P/C(=C/Cl)C(C)(F)NS   activation energy 3.15 ± 0.03 eV   ΔE 1.49 ± 0.03 eV
  CP1C=C(Cl)C(C)(F)NS1   activation energy 3.47 ± 0.03 eV   ΔE -0.07 ± 0.03 eV

---

C=C(/N=N\C)OC=O
  C/N=N\C(=O)CC=O   activation energy 2.10 ± 0.03 eV   ΔE -0.34 ± 0.02 eV
  C=N/N=C(/C)OC=O   activation energy 2.51 ± 0.02 eV   ΔE -0.95 ± 0.02 eV
  C=C=NN(C)OC=O   activation energy 2.54 ± 0.03 eV   ΔE 1.28 ± 0.02 eV
  C=NN1CC1OC=O   activation energy 2.66 ± 0.09 eV   ΔE 0.15 ± 0.02 eV
  C=C=NN=C.O=CO   activation energy 2.92 ± 0.03 eV   ΔE 0.39 ± 0.02 eV
  C=NN1OCOC1=C   activation energy 3.19 ± 0.03 eV   ΔE 1.36 ± 0.02 eV

---

C=C1C[C@@H]2OC[C@@](N)(O2)[C@@H]1C
  C=C1C=CO[C@](N)(CO)[C@@H]1C   activation energy 2.91 ± 0.03 eV   ΔE 0.38 ± 0.03 eV
  C=C1C[C@@H](O)OCC(=N)[C@@H]1C   activation energy 3.01 ± 0.03 eV   ΔE 0.56 ± 0.03 eV
  C/C=C(\C)CC1OC=C(N)O1   activation energy 3.07 ± 0.03 eV   ΔE 1.05 ± 0.03 eV
  C=C1CC[C@@](N)(OC=O)[C@@H]1C   activation energy 3.75 ± 0.03 eV   ΔE -0.50 ± 0.03 eV
  C=C(CC)CC1OCC(=N)O1   activation energy 4.10 ± 0.03 eV   ΔE 0.46 ± 0.03 eV
  C=C1C[C@H](OC)OC(=N)[C@@H]1C   activation energy 4.32 ± 0.03 eV   ΔE 0.49 ± 0.03 eV

---

N[C@]12C[C@H](C1)NS2
  C=C(N)C/C=[NH+]\[S-]   activation energy 1.66 ± 0.02 eV   ΔE -0.19 ± 0.02 eV
  NC1=CC(NS)C1   activation energy 1.84 ± 0.09 eV   ΔE 0.28 ± 0.02 eV
  N=C1CC(NS)C1   activation energy 2.01 ± 0.02 eV   ΔE 0.16 ± 0.02 eV
  C=CNSC(=C)N   activation energy 2.43 ± 0.09 eV   ΔE -0.05 ± 0.02 eV
  CC1CC(=N)SN1   activation energy 3.52 ± 0.02 eV   ΔE -1.07 ± 0.02 eV

---

CC[C@@H](C)[C@@H](O)C(C)C
  CC/C(C)=C/C(C)C.O   activation energy 3.16 ± 0.02 eV   ΔE 0.45 ± 0.02 eV
  CCC.CCC(C)C=O   activation energy 3.83 ± 0.02 eV   ΔE 0.54 ± 0.02 eV

---

CC1(C)CCN1F
  CC1(C)CC=N1.F   activation energy 2.10 ± 0.02 eV   ΔE -1.31 ± 0.02 eV
  CC(C)(F)N1CC1   activation energy 2.21 ± 0.02 eV   ΔE -1.63 ± 0.02 eV
  C=C(C)C.C=NF   activation energy 2.36 ± 0.09 eV   ΔE 0.59 ± 0.02 eV
  CC1(C)CC(F)N1   activation energy 2.84 ± 0.02 eV   ΔE -1.95 ± 0.02 eV

---

C=C(C)CCN=C1CSC1
  C=NC1(CC(=C)C)CSC1   activation energy 1.80 ± 0.03 eV   ΔE 0.15 ± 0.03 eV
  CC1(C)CC1N=C1CSC1   activation energy 3.31 ± 0.09 eV   ΔE 0.14 ± 0.03 eV